Calculated reactions (electronic energies, gas phase; relative to separate molecules)

C=CCC(F)(C#CN)C=C
→ C=CCC/C=C(/F)C#CN: activation energy 185 ± 3 kJ/mol  ([3,3] sigmatropic shift)
→ C=C=C(C#CN)CC=C.F: activation energy 258 ± 3 kJ/mol  (loss of hydrogen fluoride)
→ C=CC/C([C]N)=C(\F)C=C: activation energy 295 ± 3 kJ/mol  ([1,2] shift of a group)

CC(C)C(=O)C(N)Br
→ Br.CC(C)C(=O)C=N: activation energy 110 ± 2 kJ/mol  (loss of hydrogen bromide)
→ CC(C)C(N)C(=O)Br: activation energy 198 ± 2 kJ/mol
→ CC(C)/C(O)=C(\N)Br: activation energy 301 ± 2 kJ/mol  ([1,3] hydrogen shift)
→ CC(C)=C(O)C(N)Br: activation energy 310 ± 2 kJ/mol  ([1,3] hydrogen shift)
→ C[C@@H](Br)[C@](C)(O)C=N: activation energy 323 ± 2 kJ/mol
→ CC1(C)O[C@@H]1[C@H](N)Br: activation energy 335 ± 9 kJ/mol

C/N=C(/C)C1=COO1.NC1(Br)CNO1
→ CNC(C)(ONCC(=N)Br)C1=COO1: activation energy 138 ± 4 kJ/mol

CC1=CCNN1.O=COC#CO
→ CC1=NNCC1.O=C=COC=O: activation energy -2 ± 4 kJ/mol
→ CC1=NNCC1/C(O)=C/OC=O: activation energy 107 ± 4 kJ/mol  (addition)

C[C@@H]1NCB[C@H](S)[C@]1(F)S
→ C[C@@H]1NCB[C@H](S)C1=S.F: activation energy 193 ± 3 kJ/mol  (loss of hydrogen fluoride)

C/C(=N\N)C(C=O)CS
→ C=S.CC(/C=C/O)=N\N: activation energy 177 ± 3 kJ/mol
→ C/C(=N\N)[C@@H]1CS[C@H]1O: activation energy 200 ± 3 kJ/mol
→ C/C(NN)=C(/C=O)CS: activation energy 228 ± 3 kJ/mol  ([1,3] hydrogen shift)
→ CC(=N\N)/C(=C\O)CS: activation energy 292 ± 3 kJ/mol  ([1,3] hydrogen shift)
→ CSN(N)/C(C)=C\C=O: activation energy 336 ± 3 kJ/mol

C[C@H](C(=N)Cl)[C@@H](C)O
→ C/C=C(\N)Cl.CC=O: activation energy 164 ± 2 kJ/mol  (loss of acetaldehyde)
→ C[C@H](C#N)[C@@H](C)O.Cl: activation energy 186 ± 2 kJ/mol  (loss of hydrogen chloride)
→ C/C=C(/N)Cl.C=CO: activation energy 257 ± 2 kJ/mol
→ C/C(=C(/N)Cl)C(C)O: activation energy 312 ± 2 kJ/mol  ([1,3] hydrogen shift)
→ CC=O.CCC(=N)Cl: activation energy 385 ± 2 kJ/mol  (loss of acetaldehyde)

C=C(C)SC(N)[SiH3]
→ CC(C)=S.N=C[SiH3]: activation energy 147 ± 2 kJ/mol
→ C=C(C)S[SiH2]CN: activation energy 175 ± 2 kJ/mol
→ C=C(C)S.N=C[SiH3]: activation energy 201 ± 2 kJ/mol
→ CC(C)=S.NC=[SiH2]: activation energy 207 ± 2 kJ/mol
→ C=C(C)[NH2+]C([SiH3])[S-]: activation energy 238 ± 2 kJ/mol  ([1,3] shift of a group)
→ C=C(C)S.NC=[SiH2]: activation energy 257 ± 2 kJ/mol

C1=COCC2OCC=12
→ C=COCC#CC=O: activation energy 98 ± 1 kJ/mol
→ C=C=C=COCC=O: activation energy 138 ± 2 kJ/mol
→ C#CC1=COC1.C=O: activation energy 153 ± 2 kJ/mol  (retro-[4+2] cycloaddition)
→ C#C[C@@H]1CO[C@H]1C=O: activation energy 217 ± 2 kJ/mol
→ C1=C2[C@@H]3CO[C@]23CO1: activation energy 254 ± 9 kJ/mol
→ OCC1=C=COC=C1: activation energy 265 ± 1 kJ/mol

CC1=NC(N)C(Br)=C=C1
→ CC(=C/C#CBr)/N=C/N: activation energy 69 ± 3 kJ/mol  (ring opening)

C=CC1=C(F)OC1(C)C#CC
→ C=C/C(C(=O)F)=C(/C)C#CC: activation energy 69 ± 3 kJ/mol  (ring opening)
→ CC1=C=C(C)OC(F)=C=CC1: activation energy 168 ± 3 kJ/mol  ([3,3] sigmatropic shift)

OC(=S)C1=CCOC1
→ O=C(S)C1=CCOC1: activation energy 128 ± 2 kJ/mol  ([1,3] hydrogen shift)
→ C=C(CC=O)C(O)=S: activation energy 231 ± 2 kJ/mol
→ O=C1SC12CCOC2: activation energy 261 ± 2 kJ/mol